Calculated reactions (electronic energies, gas phase; relative to separate molecules; closed-shell steps only; from a machine-learned potential)

reaction, barrier (kcal/mol)
CC(=O)OO.N -> CC(=O)O.[NH3+][O-] | 23 ± 1
CC(=O)OO.N -> CC(N)=O.OO | 39 ± 1
N#CCC(=O)OO -> N=C1CC(=O)OO1 | 60 ± 1
N#CCC(=O)OO -> N#C/C=C(/O)OO | 69 ± 1
N#CCC(=O)OO -> N=C=CC(=O)OO | 83 ± 1
CC1=NCC1S -> C=N/C(C)=C/S | 32 ± 1
CC1=NCC1S -> C[C@@]12NC[C@@H]1S2 | 57 ± 1
CC1=NCC1S -> C/N=C(/C)C=S | 67 ± 1
CC1=NCC1S -> CC1=CCN1S | 68 ± 2
CC1=NCC1S -> C=CS.CC#N | 74 ± 1
CC1=NCC1S -> CC1=NC=C1.S | 82 ± 2
CC(C)(C)C(=O)C(=O)Cl -> CC(C)(C)C(=O)Cl.[C-]#[O+] | 30 ± 1
CC(C)(C)C(=O)C(=O)Cl -> CC1(C)CC(=O)C1=O.Cl | 63 ± 1
CC(C)(C)C(=O)C(=O)Cl -> C=C(C)C.O=C=C(O)Cl | 71 ± 1
CC(C)(C)C(=O)C(=O)Cl -> C=C(C)C.O=CC(=O)Cl | 77 ± 1
O=C(Cc1cccs1)OO.O=COO -> O=C(/C=C\C=S)CC(=O)OO.O=CO | 21 ± 1
O=C(Cc1cccs1)OO.O=COO -> O=C/C=C\C(=S)CC(=O)OO.O=CO | 22 ± 1
O=C(Cc1cccs1)OO.O=COO -> O=COO[C@@H]1C=C[C@@H](CC(=O)OO)S1 | 53 ± 1
COCC1CC[C+]1CC(=O)O -> C=[O+]C.O=C(O)CC1=CCC1 | 9 ± 1